Computed reactions, easiest found (gas phase, no zero-point energy; products apart; machine-learned potential, ±0.5 kcal/mol)

NC(=S)CC=O
* N=C(S)CC=O, ΔE 12 kcal/mol, barrier 40 kcal/mol
* C=C(N)SC=O, ΔE 12 kcal/mol, barrier 45 kcal/mol
* C=CO.N=C=S, ΔE 25 kcal/mol, barrier 45 kcal/mol
* N/C(S)=C\C=O, ΔE 5 kcal/mol, barrier 46 kcal/mol
* N=C1CC(O)S1, ΔE 13 kcal/mol, barrier 47 kcal/mol
* NC1=CC(O)S1, ΔE 22 kcal/mol, barrier 62 kcal/mol